Computed barriers for different R in [R]COCOC with bromide (substitution at carbon) (gas phase, no zero-point energy; relative to the pair in contact; lowest routes found; from a machine-learned potential, ±0.7 kcal/mol)

R = isopropenyl: C=C(C)COCOC.[Br-] → C=C(C)COC[O-].CBr

barrier, kcal/mol
COCOCF.[Br-] → CBr.[O-]COCF: 40.0
COCOCCc1ccccc1.[Br-] → CBr.[O-]COCCc1ccccc1: 42.6
COCOCCC(=O)O.[Br-] → CBr.O=C(O)CCOC[O-]: 45.1
COCOCCC(C)=O.[Br-] → CBr.CC(=O)CCOC[O-]: 45.5
C=C(C)COCOC.[Br-] → C=C(C)COC[O-].CBr: 46.8